Loss of ammonia, calculated barrier and reaction energy (gas phase, no zero-point energy; products apart; closed-shell steps only; machine-learned potential, ±0.02 eV)

(barrier, reaction energy; eV)
CCC(N)C1(N)CC1>>C/C=C/C1(N)CC1.N  3.17  0.62
C/C(=C\N)C(C)N>>C/C=C(\C)C=N.N  3.29  0.37
CCC1=CCNC1N>>CCC1=CCN=C1.N  2.47  0.22
C=NC(N)(O)C(O)=C(N)N>>C=NC(=O)C(O)=C(N)N.N  1.49  -0.21
C=CC(=O)C(C)ON>>C=CC(=O)C(C)=O.N  2.65  -1.46
CC(C)(Br)C(Cl)CPN>>CC(C)(Br)C(Cl)C=P.N  2.48  1.21